Lowest calculated barriers found (gas phase, no zero-point energy; products apart)

**CP(C)C(CF)C(N)(N)F**

| product | reaction energy (kJ/mol) | barrier (kJ/mol) | kind |
|---|---|---|---|
| CP(C)C(CF)C(=N)N.F | 27 ± 3 | 117 ± 3 | loss of hydrogen fluoride |
| C=C(P(C)C)C(N)(N)F.F | 41 ± 3 | 241 ± 3 | loss of hydrogen fluoride |
| CP(C)/C(CF)=C(/N)F.N | 80 ± 3 | 266 ± 3 | loss of ammonia |
| CP(C)CCF.N=C(N)F | 47 ± 3 | 323 ± 3 |  |


**[O-]/C(F)=C/CC1CO1**

| product | reaction energy (kJ/mol) | barrier (kJ/mol) | kind |
|---|---|---|---|
| O=C=CCC(F)C[O-] | 71 ± 2 | 138 ± 2 |  |
| O=C=CCC([O-])CF | 48 ± 2 | 144 ± 2 |  |
| O=C(F)[C@H]1C[C@@H]1C[O-] | 2 ± 2 | 165 ± 2 |  |
| [O-]/C(F)=C/CC1[CH-][OH+]1 | 232 ± 2 | 302 ± 3 | [1,2] hydrogen shift |


**C/C=C/OC(C)(O)O**

| product | reaction energy (kJ/mol) | barrier (kJ/mol) | kind |
|---|---|---|---|
| CC(=O)O.CCC=O | -50 ± 1 | 119 ± 1 | loss of acetic acid |
| C/C=C/O.CC(=O)O | -14 ± 1 | 147 ± 1 | loss of acetic acid |
| C/C=C/OC(C)=O.O | -14 ± 1 | 163 ± 1 | loss of water |
| C=C(O)O.CCC=O | 62 ± 1 | 192 ± 1 |  |


**CC(C)OC(=N)/C=N/N**

| product | reaction energy (kJ/mol) | barrier (kJ/mol) | kind |
|---|---|---|---|
| C=CC.N/N=C/C(N)=O | 22 ± 3 | 198 ± 3 | loss of propene |
| CC(C)OC(=N)C#N.N | -49 ± 3 | 263 ± 3 | loss of ammonia |
| CC(C)OC(=N)CN=N | 29 ± 3 | 285 ± 3 | [1,3] hydrogen shift |
| CC(C)O.N#C/C=N/N | 68 ± 3 | 301 ± 3 |  |
| CC(C)O.N=C=CN=N | 181 ± 3 | 396 ± 9 |  |


**O=C=C(F)C(O)O**

| product | reaction energy (kJ/mol) | barrier (kJ/mol) | kind |
|---|---|---|---|
| O=C(O)/C(F)=C/O | -145 ± 2 | 126 ± 2 | [1,3] shift of a group |
| O.O=C=C(F)C=O | 23 ± 2 | 183 ± 2 | loss of water |
| O=CO.OC#CF | 157 ± 2 | 212 ± 2 | loss of formic acid |
| O=C1O[C@H](O)[C@H]1F | -101 ± 2 | 233 ± 2 |  |
| O=C=CF.O=CO | 9 ± 2 | 242 ± 2 | loss of formic acid |
| OC1=C(F)C(O)O1 | 44 ± 2 | 273 ± 3 |  |


**C#COC(=O)C(=S)Br**

| product | reaction energy (kJ/mol) | barrier (kJ/mol) | kind |
|---|---|---|---|
| O=C=CSC(Br)=C=O | -105 ± 2 | 79 ± 2 | [3,3] sigmatropic shift |
| C#COC(=S)C(=O)Br | 8 ± 2 | 221 ± 2 |  |
| C#COC12O[S+]1[C-]2Br | 189 ± 2 | 263 ± 9 |  |